Computed reactions, easiest found (gas phase, electronic energies; reactants and products apart)

CC(=C=O)CSCCF

| product | barrier (kcal/mol) | reaction energy (kcal/mol) | kind |
|---|---|---|---|
| C=C(C)C=O.FCC=S | 48.5 ± 0.7 | 19.4 ± 0.6 |  |
| C[C@]1(C=O)CSC[C@H]1F | 60.7 ± 0.6 | -21.9 ± 0.6 |  |
| C=CSCC(C)=C=O.F | 63.6 ± 0.6 | 11.4 ± 0.6 | loss of hydrogen fluoride |
| CC(C)=C=O.FCC=S | 65.7 ± 2.1 | 23.7 ± 0.6 |  |
| CC1=C(O)C(CF)SC1 | 77.4 ± 0.7 | -18.9 ± 0.6 |  |
| CC1(CF)CSCC1=O | 89.8 ± 0.6 | -26.1 ± 0.6 |  |
| C=C(C)C(=O)CF.C=S | 90.2 ± 0.6 | 21.9 ± 0.6 |  |

C/N=C1/[C@@H]2C[C@H]12.CN[C@@H]1O[C@H]1C

| product | barrier (kcal/mol) | reaction energy (kcal/mol) | kind |
|---|---|---|---|
| C/N=C1\C=C[C@H]1[C@@H](NC)[C@H](C)O | 48.0 ± 2.2 | -58.5 ± 0.8 |  |

COCC(N)S

| product | barrier (kcal/mol) | reaction energy (kcal/mol) | kind |
|---|---|---|---|
| COCC([NH3+])[S-] | 29.9 ± 0.4 | 18.0 ± 0.4 | [1,3] hydrogen shift |
| COCC=N.S | 45.7 ± 0.4 | 18.9 ± 0.4 | loss of hydrogen sulfide |
| CO/C=C\N.S | 48.4 ± 0.4 | 17.9 ± 0.4 | loss of hydrogen sulfide |
| COC(N)CS | 63.5 ± 0.5 | -3.6 ± 0.4 |  |
| COCC(N)=S.[H][H] | 77.3 ± 0.4 | 14.6 ± 0.4 | loss of hydrogen |

CCC(F)/C=C(\C)NC

| product | barrier (kcal/mol) | reaction energy (kcal/mol) | kind |
|---|---|---|---|
| C=C(/C=C/CC)NC.F | 37.5 ± 0.7 | 12.7 ± 0.6 | loss of hydrogen fluoride |
| CCC(F)C/C(C)=N/C | 60.0 ± 0.6 | -2.3 ± 0.6 | [1,3] hydrogen shift |
| CCC(F)/[C-]=C(\C)[NH2+]C | 71.1 ± 0.6 | 65.4 ± 0.6 | [1,3] hydrogen shift |
| [CH2-]/C(=C\C(F)CC)[NH2+]C | 73.2 ± 0.6 | 56.3 ± 0.6 | [1,3] hydrogen shift |

CC(C)=C(C)[C@]1(F)C[C@H]1C

| product | barrier (kcal/mol) | reaction energy (kcal/mol) | kind |
|---|---|---|---|
| C=C(C)/C(C)=C(/F)C(C)C | 53.1 ± 2.1 | -10.5 ± 0.7 |  |
| C=C(C(C)=C(C)C)C(C)F | 65.7 ± 0.7 | -8.4 ± 0.7 |  |
| C=CC(C)(F)C(C)=C(C)C | 74.7 ± 0.7 | -4.2 ± 0.7 |  |

NCC(=S)Cl.SC1C=NCO1

| product | barrier (kcal/mol) | reaction energy (kcal/mol) | kind |
|---|---|---|---|
| Cl.NCC(=S)SC1C=NCO1 | 26.5 ± 0.8 | -10.4 ± 0.8 |  |
| NCC(Cl)SN1C=C(S)OC1 | 31.1 ± 0.8 | -0.3 ± 0.8 | addition |
| NC[C@](S)(Cl)[C@@H]1N=CO[C@@H]1S | 35.7 ± 0.8 | -24.7 ± 0.8 | addition |

C=C(CP)C(C)Cl

| product | barrier (kcal/mol) | reaction energy (kcal/mol) | kind |
|---|---|---|---|
| C=CC(=C)CP.Cl | 52.8 ± 0.5 | 17.1 ± 0.5 | loss of hydrogen chloride |
| C/C=C(/CP)CCl | 53.0 ± 2.1 | 1.0 ± 0.5 | [1,3] shift of a group |
| C[C@H](Cl)[C@@]1(C)CP1 | 55.4 ± 0.5 | -6.5 ± 0.5 |  |
| C[C@H](Cl)[C@]1(C)CP1 | 56.3 ± 0.5 | -5.5 ± 0.5 |  |

CB/C=C1/[C@H](C)[C@H]1N

| product | barrier (kcal/mol) | reaction energy (kcal/mol) | kind |
|---|---|---|---|
| C/[BH-]=C/C(C=[NH2+])=C/C | 14.4 ± 0.6 | 5.0 ± 0.6 | ring opening |
| C/[BH-]=C\C1=C(C)C1[NH3+] | 57.0 ± 0.6 | 36.9 ± 0.6 | [1,3] hydrogen shift |